[R]C1=CC1 with borane: computed barriers for 10 substituents R (electronic energies, gas phase; relative to separate molecules; lowest routes found; ±0.02 eV)

R = chloro: B.ClC1=CC1 → B/C=C(\C)Cl

barrier, reaction energy (eV)
R = bromo, 0.29, -3.26
R = trifluoromethyl, 0.32, -3.17
R = silyl, 0.38, -2.80
R = mercapto, 0.36, -3.23
R = cyclopropyl, 0.34, -3.09
R = methylsulfonyl, 0.33, -3.24
R = carboxy, 0.26, -3.14
R = methoxy, 0.37, -3.55
R = dimethylphosphino, 0.34, -2.96
R = chloro, 0.29, -3.40